Isomers by computed energy, kcal/mol (gas phase, electronic energies; best shapes found; ±0.6 kcal/mol)

CCC(CC)C(=N)F  0.0
CCCCCC(=N)F  1.1
CC[C@H]1CC[C@@]1(N)F  9.0